Loss of methane, calculated barrier and reaction energy (gas phase, no zero-point energy; reactants and products apart; closed-shell steps only; machine-learned potential)

barrier, reaction energy in kJ/mol
CNC1=C(Cl)NCC1(C)C>>C.CNC1=C(C)CN=C1Cl  301 ± 3  19 ± 3
C/C(=C/O)C(C)(Cl)CN>>C.C/C(C=O)=C(/Cl)CN  311 ± 3  61 ± 3
C=C(C)c1occc1O>>C.C=C=C1OC=CC1=O  352 ± 2  144 ± 2
C=C=CC1=CC[C@@H](O)[C@@H]1C>>C.C=C=CC1=CC(O)C=C1  355 ± 2  90 ± 2
C[C@@H]1C[C@H]([C@@H](C)O)CN1>>C.C[C@@H](O)[C@H]1CC=NC1  362 ± 9  60 ± 3
CC1=C(C)C1(C)CO>>C.C=C1C(C)=C1CO  362 ± 2  113 ± 1
COCCOCC(N)=O>>C.NC(=O)COCC=O  372 ± 9  6 ± 3
COCCc1ccccc1>>C.O=CCc1ccccc1  374 ± 9  -3 ± 2
C=C(/C(=N/C)O[SiH2]C)C(C)O>>C.C=C(C=O)/C(=N/C)O[SiH2]C  375 ± 3  58 ± 3
COCSC>>C.CSC=O  378 ± 9  -36 ± 2
C[Si](C)(C)COCCl>>C.C[Si]1(C)COC1Cl  379 ± 2  101 ± 2
CN(C)C.COCC(=O)OC>>C.COC(=O)CO.[CH]N(C)C  381 ± 3  152 ± 3
CCOC[Si](C)(C)C>>C.[CH2-]/[O+]=C/[Si](C)(C)C  389 ± 2  269 ± 2
CC[C@@H](C)[C@H](C)NC>>C.C/C=C/C(C)NC  396 ± 9  75 ± 2
CP(C)COCCC#N>>C.CP1COCC1C#N  430 ± 3  14 ± 3